[1,5] shift of a group, calculated barrier and reaction energy (gas phase, electronic energies; closed-shell steps only)

(barrier, reaction energy; eV)
- CN=C=N/C=N\C(C)(Cl)Cl → C/N=C(Cl)/N=C\N=C(/C)Cl: 0.74 ± 0.03, -0.30 ± 0.03
- CC1(Br)C=CN=C(Cl)O1 → CC1=CC=NC(Cl)(Br)O1: 0.91 ± 0.03, 0.21 ± 0.03
- O=C(F)/N=C1/C[C@H]2OP[C@@H]12 → F/C1=N/C2=CC(C2)OPO1: 1.25 ± 0.03, 0.31 ± 0.03
- CC1=NC(S)=CC1O → CC1(O)C=CC(S)=N1: 1.60 ± 0.02, -0.28 ± 0.02
- C=C=CC(=C)NC1(C)CS1 → C=C=CC1=[NH+]C(C)([S-])CC1: 1.69 ± 0.03, -0.05 ± 0.03
- CNC1=C(SN)C(C)C=C1 → CNC1=CC=CC1(C)SN: 2.27 ± 0.03, -0.06 ± 0.03
- C=C(C)/N=C\N(C)N → C/N=C/N=C(/C)CN: 2.46 ± 0.09, -1.03 ± 0.02
- C=C(C)/N=C\N(C)N → CC/C(C)=N\C=N\N: 2.61 ± 0.02, -0.52 ± 0.02
- CC(=N)C1=CC1(F)Cl → C/C(NCl)=C1C=C\1F: 2.72 ± 0.03, 2.07 ± 0.02
- COC#CC(=N)N=N → CNC(=C=C=O)N=N: 2.87 ± 0.03, -1.45 ± 0.02
- C[N+](C)=CC(S)CN → C/N=C/C(S)C[NH2+]C: 3.19 ± 0.03, -0.16 ± 0.02
- C=C(N)C1=C(C(C)C)C1 → C/C=C1\C\C1=C(/N)CC: 3.26 ± 0.03, -0.13 ± 0.03